Calculated reactions, lowest barriers found (gas phase, no zero-point energy; reactants and products apart; closed-shell steps only; machine-learned potential)

C=C/N=C(/C)[SiH2]N
* C[C-]1N=CC[NH2+][SiH2]1, barrier 43.8 ± 0.5 kcal/mol; ΔE = 40.4 ± 0.5 kcal/mol
* C[C@H]1N=CC[Si@@H]1N, barrier 49.3 ± 0.5 kcal/mol; ΔE = -23.5 ± 0.5 kcal/mol
C/C=C/O/C(N)=N/C#N
* C/C=C/OC(=N)N=C=N, barrier 43.4 ± 0.6 kcal/mol; ΔE = 18.8 ± 0.6 kcal/mol
* C/C=C/[OH+]C(=N)N=C=[N-], barrier 63.0 ± 0.6 kcal/mol; ΔE = 54.8 ± 0.6 kcal/mol
* CC(C=O)/C(N)=N/C#N, barrier 71.9 ± 0.6 kcal/mol; ΔE = -8.8 ± 0.6 kcal/mol
CC(S)(C#CC#CN)CO
* C=O.CC(S)=C=CC#CN, barrier 50.4 ± 0.7 kcal/mol; ΔE = 24.2 ± 0.7 kcal/mol
* CC1(CO)S/C1=C/C#CN, barrier 63.1 ± 0.7 kcal/mol; ΔE = -9.0 ± 0.7 kcal/mol
* CC(S)(C#CC=C=N)CO, barrier 73.6 ± 0.7 kcal/mol; ΔE = -8.1 ± 0.7 kcal/mol
* CC1(S)CO/C1=C/C#CN, barrier 78.5 ± 0.8 kcal/mol; ΔE = -4.2 ± 0.7 kcal/mol
C=NC(C)(N)C(=C)CC
* C#N.CC/C(C)=C(\C)N, barrier 41.7 ± 0.7 kcal/mol; ΔE = -1.7 ± 0.6 kcal/mol
* C=C(CC)C(C)=N.C=N, barrier 57.6 ± 0.6 kcal/mol; ΔE = 11.5 ± 0.6 kcal/mol
* C/C=C1\CCNC1(C)N, barrier 57.7 ± 0.7 kcal/mol; ΔE = -17.7 ± 0.6 kcal/mol
* C=C(CC)/C(C)=N/CN, barrier 66.3 ± 0.6 kcal/mol; ΔE = -6.6 ± 0.6 kcal/mol
* C/C=C1/CCNC1(C)N, barrier 67.2 ± 2.1 kcal/mol; ΔE = -16.4 ± 0.6 kcal/mol
* C=N[C@]1(N)C[C@@]1(C)CC, barrier 75.9 ± 2.1 kcal/mol; ΔE = 3.4 ± 0.6 kcal/mol
* C=CCC.C=NC(C)=N, barrier 102.4 ± 0.7 kcal/mol; ΔE = 14.1 ± 0.6 kcal/mol
CS/C(F)=C(\Cl)Br
* C[C@]1(F)S[C@@]1(Cl)Br, barrier 63.2 ± 2.1 kcal/mol; ΔE = -5.8 ± 0.5 kcal/mol
C=C(P)C(=C)OCCC
* C=C([PH-])/C(C)=[O+]/CCC, barrier 54.3 ± 0.6 kcal/mol; ΔE = 36.2 ± 2.1 kcal/mol
* C=C(OCCC)C1CP1, barrier 54.6 ± 2.1 kcal/mol; ΔE = -2.9 ± 0.6 kcal/mol
* C=C(OCCC)C(C)=P, barrier 66.8 ± 0.7 kcal/mol; ΔE = -2.1 ± 0.6 kcal/mol
* C#CC(=C)P.CCCO, barrier 79.8 ± 0.6 kcal/mol; ΔE = 34.6 ± 0.6 kcal/mol
Br[C@]12N[C@H]1CO2.CCNC1=CC1
* CCNC1(N2[C@H]3CO[C@]32Br)CC1, barrier 26.6 ± 0.9 kcal/mol; ΔE = -37.8 ± 0.8 kcal/mol
CC(C)C1OCCC1=O
* C=CC.OC1=COCC1, barrier 62.8 ± 0.4 kcal/mol; ΔE = 41.7 ± 0.4 kcal/mol
* C=CC(=O)C(O)C(C)C, barrier 68.7 ± 0.4 kcal/mol; ΔE = 8.3 ± 0.4 kcal/mol
* CC(C)=CC(=O)CCO, barrier 73.7 ± 0.4 kcal/mol; ΔE = 4.1 ± 0.4 kcal/mol
* CC(C)C1OCC=C1O, barrier 77.3 ± 0.4 kcal/mol; ΔE = 12.0 ± 0.4 kcal/mol
* CCC(=O)C(=O)C(C)C, barrier 79.4 ± 2.0 kcal/mol; ΔE = -4.4 ± 0.4 kcal/mol
* CC(C)/C=C(\O)CC=O, barrier 89.7 ± 2.0 kcal/mol; ΔE = 11.4 ± 0.4 kcal/mol
C/C=C/C(C)=C(\N)Cl
* CC/C=C(/C)C(=N)Cl, barrier 30.7 ± 0.6 kcal/mol; ΔE = -3.0 ± 0.6 kcal/mol
* C/C=C/C(C)=C=N.Cl, barrier 40.4 ± 0.6 kcal/mol; ΔE = 22.9 ± 0.6 kcal/mol
* CC1=C[C@H](C)[C@@]1(N)Cl, barrier 46.0 ± 0.6 kcal/mol; ΔE = 6.0 ± 0.6 kcal/mol
O/C=C(\Cl)CSS
* OCC1(Cl)CS1=S, barrier 32.0 ± 0.5 kcal/mol; ΔE = 17.9 ± 0.5 kcal/mol
* C=C(Cl)C(O)SS, barrier 37.0 ± 0.5 kcal/mol; ΔE = 3.9 ± 0.5 kcal/mol
* O/C=C(\Cl)C=S.S, barrier 68.7 ± 0.5 kcal/mol; ΔE = 17.7 ± 0.5 kcal/mol
C=C1CC1PC.CCN1CC1C
* CP[C@H]1C[C@@]1(C)CCN1C[C@H]1C, barrier 66.6 ± 2.2 kcal/mol; ΔE = -34.0 ± 0.8 kcal/mol
CNOC1=CC1.[PH2]#[N+]/C=C/[S-]
* CNOC1=C[C@H]1[C@H](S)/C=N\P, barrier 7.1 ± 0.8 kcal/mol; ΔE = -23.3 ± 0.8 kcal/mol
* CNOC1=C[C@H]1[C@@H](C=S)NP, barrier 21.9 ± 0.8 kcal/mol; ΔE = -23.9 ± 0.8 kcal/mol